Substituent effects on [R]CC(=O)SC with acetaldehyde enolate (substitution at carbon), calculated (gas phase, no zero-point energy; relative to the pair in contact; products in contact; closed-shell steps only; lowest routes found; ±0.8 kcal/mol)

R = trifluoromethyl: C=C[O-].CSC(=O)CC(F)(F)F → C=COC.O=C([S-])CC(F)(F)F

R,barrier / kcal/mol,reaction energy / kcal/mol
difluoromethyl,19.5,-14.2
methoxymethyl,55.7,-10.8
vinyl,56.7,-8.9
dimethylamino,56.9,-10.6
amino,57.0,-9.2
4-pyridyl,57.8,-9.0
trifluoromethyl,57.9,-9.9
hydroxy,58.1,-9.0
2-hydroxyethyl,59.6,-7.2